Ring closure (ring of 5): 5 computed examples (gas phase, no zero-point energy)

barrier, reaction energy in kcal/mol
N#CN(CBr)N=C=S | [S-]c1nn(CBr)c#[n+]1 | 48.6 ± 2.1 | +37.9 ± 2.1
C#CNC=O | [c-]1coc[nH+]1 | 25.3 ± 0.3 | +16.7 ± 0.3
C=C(/N=N/C)N1C=N1 | C=C1[N-]N(C)C2N=[N+]12 | 14.4 ± 0.6 | +7.2 ± 2.1
C=NC(=O)C(C)N | CC1[NH2+]CN=C1[O-] | 17.4 ± 0.5 | +13.7 ± 0.5
C=CC(=S)C(=S)Cl | [S-]C1=CC[S+]=C1Cl | 24.5 ± 2.1 | +7.3 ± 2.1